[4+2] cycloaddition: 10 computed examples (electronic energies, gas phase; relative to separate molecules; closed-shell steps only; from a machine-learned potential, ±3 kJ/mol)

(reaction energy; kJ/mol)
C#C/C(Br)=C/C.CC(=O)N1ON=C1O>>C[C@H]1O[C@@](C)(N2ON=C2O)C=C=C1Br  42
C/C(C=O)=C\Cl.ClC1=C(Br)OC1>>CC1=CO[C@]2(Br)OC[C@]2(Cl)[C@@H]1Cl  -164
CC1=NC1(C)F.S=C/C=C\Cl>>C[C@@]1(F)N2[C@H](Cl)C=CS[C@@]21C  -139
CC=C1OCO1.O=C=C=C(O)O>>CC1OC#CC(O)(O)C12OCO2  166
C/C(N)=C/C=N.C=C=C(F)F>>C=C1NC=CC(C)(N)C1(F)F  -234
C=C1ON(O)C1=C.O=C(F)N1ON1Cl>>ON1OC2=C1COC(F)(N1ON1Cl)C2  -38
C#C/C(Br)=C/C.CC(=O)N1ON=C1O>>C[C@H]1C(Br)=C=CO[C@@]1(C)N1ON=C1O  48
ClC1=CCC1.O=CC=C=C=S>>O=C[C@H]1C#CS[C@@H]2CC[C@@]21Cl  -35
C/C(C=O)=C\Cl.ClC1=C(Br)OC1>>CC1=CO[C@]2(Cl)CO[C@]2(Br)[C@@H]1Cl  -142
ClC1=CCC1.O=CC=C=C=S>>O=C[C@H]1C#CS[C@@]2(Cl)CC[C@@H]12  -40